Calculated barriers (gas phase, no zero-point energy; relative to separate molecules; closed-shell steps only)

CC(C)([CH:1](C)C)[CH:2](C)C → CC1(C)[C:1](C)(C)[C:2]1(C)C.[H:3][H:4] (loss of hydrogen): broken C1–H3, C2–H4; formed C1–C2, H3–H4; barrier 111.5 ± 2.0 kcal/mol

CC(C)C(C(C)C)([CH3:1])[CH3:2] → CC(C)C1(C(C)C)[CH2:1][CH2:2]1.[H:3][H:4] (loss of hydrogen): broken C1–H3, C2–H4; formed C1–C2, H3–H4; barrier 118.2 ± 2.0 kcal/mol

* * *

CC(=O)C[SiH2:1][Cl:2].[NH3:3] → CC(=O)C[SiH2:1][NH2:3].[ClH:2] (exchange): broken Si1–Cl2, N3–H4; formed Si1–N3, Cl2–H4; barrier 13.8 ± 0.5 kcal/mol

C[C:1](C[SiH2]Cl)=[O:2].[NH3:3] → C[C:1](C[SiH2]Cl)([OH:2])[NH2:3] (addition): broken N3–H4; formed C1–N3, O2–H4; barrier 31.6 ± 0.5 kcal/mol

CC(=O)C[SiH2:1]Cl.[NH3:2] → CC(=O)C[SiH:1](Cl)[NH2:2].[H:3][H:4] (exchange): broken Si1–H3, N2–H4; formed Si1–N2, H3–H4; barrier 40.2 ± 0.5 kcal/mol

* * *

COC[SiH2:1]Cl.c1c[cH:3]nc[cH:2]1 → COC[Si@@H:1](Cl)[C@@H:2]1C=C[CH2:3]N=C1 (addition): broken Si1–H4; formed Si1–C2, H4–C3; barrier 42.1 ± 0.8 kcal/mol

COC[SiH2:1]Cl.c1c[cH:3]cn[cH:2]1 → COC[Si@@H:1](Cl)[C@H:2]1C=C[CH2:3]C=N1 (addition): broken Si1–H4; formed Si1–C2, H4–C3; barrier 45.3 ± 0.8 kcal/mol

COC[SiH2:1]Cl.c1c[cH:3]cc[n:2]1 → COC[SiH:1](Cl)[N:2]1C=C[CH2:3]C=C1 (addition): broken Si1–H4; formed Si1–N2, H4–C3; barrier 52.2 ± 0.8 kcal/mol

COC[SiH2:1]Cl.c1c[cH:3]cc[n:2]1 → COC[SiH:1](Cl)[CH:3]1C=C[NH:2]C=C1 (addition): broken Si1–H4; formed Si1–C3, H4–N2; barrier 60.0 ± 0.8 kcal/mol

* * *

CN(C)[SiH2:1][Cl:2].C[SH:3] → CN(C)[SiH2:1][S:3]C.[ClH:2] (exchange): broken Si1–Cl2, S3–H4; formed Si1–S3, Cl2–H4; barrier 28.9 ± 0.5 kcal/mol

CN(C)[SiH2:1]Cl.S[CH3:2] → CN(C)[SiH:1](Cl)[CH2:2]S.[H:3][H:4] (exchange): broken Si1–H3, C2–H4; formed Si1–C2, H3–H4; barrier 68.0 ± 0.5 kcal/mol

CN(C)[SiH2:1]Cl.[CH3:2][SH:3] → CN(C)[SiH:1](Cl)[SH:3].[CH4:2] (exchange): broken Si1–H4, C2–S3; formed Si1–S3, H4–C2; barrier 78.1 ± 0.6 kcal/mol